Isomers by computed energy, eV (gas phase, electronic energies; best shapes found; from a machine-learned potential, ±0.02 eV)

| isomer | energy |
|---|---|
| CNC/N=C/OC | 0.00 |
| C=NCNCOC | 0.58 |
| COCN1CN1C | 1.75 |
| [CH2-]/[N+](C)=N\COC | 1.90 |